Lowest calculated barriers found (gas phase, electronic energies; products apart; closed-shell steps only; ±0.8 kcal/mol)

CNC1=CB(C)N(SC)CC1

| product | reaction energy (kcal/mol) | barrier (kcal/mol) | kind |
|---|---|---|---|
| C=S.CNC1=CB(C)NCC1 | 17 | 64 |  |
| C/N=C1\CCN(SC)B(C)C1 | 5 | 67 | [1,3] hydrogen shift |
| C[NH2+]C1=CCN(SC)[B-](C)=C1 | 55 | 80 | [1,3] hydrogen shift |